Calculated relative energies of isomers, kcal/mol (electronic energies, gas phase; best shapes found; ±0.6 kcal/mol)

C=CCOCC(N)=O < C=C(C)C(N)(O)C=O < C=C1COCC1(N)O < C=C(COC)C(=N)O < C=CCOCC(=N)O < C[C@]12COC[C@@]1(N)O2
0.0, 3.6, 8.7, 10.8, 12.3, 13.9

CC#CC1CCCN1 < C/C=C1\C2CCCN12 < CC#C/C=N/CCC < CC1=C=CNCCC1 < C=NC(C#CC)CC < CC#CC1[CH-]CC[NH2+]1 < CC#CC1C[CH-]C[NH2+]1
0.0, 3.7, 8.1, 9.3, 11.4, 69.3, 71.6